Lowest calculated barriers found (gas phase, electronic energies; products apart; machine-learned potential)

**O=CC1(CCO)CC1**
1. OC1OCCC12CC2; ΔE = -7 ± 1 kJ/mol, barrier 177 ± 1 kJ/mol
2. CCC(=C=O)CCO; ΔE = -3 ± 1 kJ/mol, barrier 236 ± 1 kJ/mol
3. C=CC1(C=O)CC1.O; ΔE = +56 ± 1 kJ/mol, barrier 284 ± 1 kJ/mol
4. O=CC1CCOCC1; ΔE = -57 ± 1 kJ/mol, barrier 293 ± 2 kJ/mol
5. O=COCCC1CC1; ΔE = -30 ± 1 kJ/mol, barrier 352 ± 1 kJ/mol
6. CCC1(C(=O)O)CC1; ΔE = -106 ± 1 kJ/mol, barrier 376 ± 8 kJ/mol
7. C=O.CC1(C=O)CC1; ΔE = +80 ± 1 kJ/mol, barrier 386 ± 1 kJ/mol